[R]C(C=C)S(C)=O: computed barriers for 23 substituents R (gas phase, electronic energies; products apart; lowest routes found; from a machine-learned potential, ±0.6 kcal/mol)

R = fluoromethyl: C=CC(CF)S(C)=O → C/C=C/CF.C=S=O

R,barrier relative to R = H / kcal/mol,reaction energy / kcal/mol
chloromethyl,-1.7,14.3
carbamoyl,-2.1,15.4
acetoxy,-1.2,12.9
trifluoromethyl,-2.8,11.0
tert-butyl,-2.0,14.1
2-thienyl,-3.9,11.5
fluoromethyl,-1.7,14.7
silyl,-2.4,14.3
difluoromethyl,-2.1,13.1
formyl,-6.3,8.8
cyclopropyl,-1.9,14.6
carboxy,-3.3,11.9
bromo,-0.2,14.6
methylthio,-0.5,13.5
4-pyridyl,-4.2,12.0
H,0.0,15.5
phenyl,-4.0,12.8
methyl,-1.9,15.4
dimethylphosphino,-1.9,15.2
oxiranyl,-1.8,14.7
ethynyl,-4.1,11.2
carboxymethyl,-1.5,15.0
isopropenyl,-3.8,9.9
(R = H: 40.9 kcal/mol)